Computed reactions, easiest found (gas phase, electronic energies; products apart; from a machine-learned potential)

Reactant: CC/C(C)=C/[C@H]1[C@H](O)N1C
Product: C=N[C@@H](O)/C=C/[C@H](C)CC
Reaction energy: -52 ± 3 kJ/mol
Barrier: 177 ± 3 kJ/mol

Reactant: CC/C(C)=C/[C@H]1[C@H](O)N1C
Product: CC/C(C)=C/[CH-]/[N+](C)=C\O
Reaction energy: 71 ± 3 kJ/mol
Barrier: 178 ± 9 kJ/mol

Reactant: CC/C(C)=C/[C@H]1[C@H](O)N1C
Product: C=C(/C=C/C(O)NC)CC
Reaction energy: -57 ± 3 kJ/mol
Barrier: 236 ± 3 kJ/mol

Reactant: CC/C(C)=C/[C@H]1[C@H](O)N1C
Product: C=NC(/C=C(\C)CC)CO
Reaction energy: -45 ± 3 kJ/mol
Barrier: 240 ± 3 kJ/mol

Reactant: CC/C(C)=C/[C@H]1[C@H](O)N1C
Product: C=NC(O)C/C=C(\C)CC
Reaction energy: -66 ± 3 kJ/mol
Barrier: 246 ± 3 kJ/mol

Reactant: CC/C(C)=C/[C@H]1[C@H](O)N1C
Product: C=C(/C=C/N(C)CO)CC
Reaction energy: -55 ± 3 kJ/mol
Barrier: 289 ± 3 kJ/mol

Reactant: CC/C(C)=C/[C@H]1[C@H](O)N1C
Product: CC/C(C)=C/C1=CN1C.O
Reaction energy: 192 ± 3 kJ/mol
Barrier: 351 ± 3 kJ/mol